Calculated reactions (gas phase, electronic energies)

Start: CCOC1(CC)CS1
1. CCOC(C=S)CC; barrier 190 ± 2 kJ/mol
2. C/C=C(\CS)OCC; barrier 191 ± 2 kJ/mol
3. CCO/C(=C/S)CC; barrier 193 ± 2 kJ/mol
4. [CH2-]/[S+]=C(\CC)OCC; barrier 232 ± 2 kJ/mol
5. CCSCC(=O)CC; barrier 246 ± 3 kJ/mol
Start: CP(O)C(N)C(=O)Cl
1. CP(O)C(N)=C=O.Cl; barrier 162 ± 2 kJ/mol
2. C=PO.N/C=C(\O)Cl; barrier 202 ± 2 kJ/mol
3. CP(O)C1NC1=O.Cl; barrier 216 ± 2 kJ/mol
4. CPO.N=CC(=O)Cl; barrier 217 ± 2 kJ/mol
5. CP=O.NCC(=O)Cl; barrier 307 ± 3 kJ/mol
Start: NC1(CC(Cl)=C=S)N=CCO1
1. C=C(Cl)C(=S)C1COC(N)=N1; barrier 182 ± 3 kJ/mol
2. N=C(CC(Cl)=C=S)/N=C\CO; barrier 191 ± 3 kJ/mol
3. N/C(CC(Cl)=C=S)=N/CC=O; barrier 208 ± 3 kJ/mol
4. C=C(Cl)C=S.N=C1N=CCO1; barrier 226 ± 3 kJ/mol
5. N=CCOC(=N)CC(Cl)=C=S; barrier 290 ± 3 kJ/mol
Start: O=CC1=NOC1(F)Br
1. N#CC=O.O=C(F)Br; barrier 166 ± 9 kJ/mol
2. Br.N#CC(=O)F.[C-]#[O+]; barrier 179 ± 9 kJ/mol
3. O=NC1=COC1(F)Br; barrier 188 ± 3 kJ/mol
4. N=C(C(=O)F)C(=O)Br; barrier 225 ± 3 kJ/mol
Start: C=C1CCN1[SiH2]C=O
1. OC1CC2=CCN2[SiH2]1; barrier 157 ± 2 kJ/mol
2. CC1=[N+](/[SiH]=C\[O-])CC1; barrier 177 ± 2 kJ/mol
3. O=C1CC2CCN2[SiH2]1; barrier 210 ± 2 kJ/mol
4. C1CC2=N[SiH2]C(C2)O1; barrier 277 ± 2 kJ/mol
5. C=C1[CH-]C[NH+]1[SiH2]C=O; barrier 358 ± 3 kJ/mol
6. C=C=C.C=N[SiH2]C=O; barrier 361 ± 9 kJ/mol
7. O=C[SiH2]CC1CC=N1; barrier 426 ± 3 kJ/mol
Start: C=CCC/C=C/CS
1. C=CCC(C=C)CS; barrier 157 ± 2 kJ/mol
2. SC[C@@H]1[C@@H]2CC[C@H]1C2; barrier 229 ± 9 kJ/mol
3. C=C=CCS.C=CC; barrier 298 ± 2 kJ/mol
4. S/C=C\C1CCCC1; barrier 301 ± 2 kJ/mol